Computed activation energies (gas phase, electronic energies; closed-shell steps only)

reactant: BC(O)=C=NC
product: BN(C)C#CO
barrier: 31.1 ± 0.4 kcal/mol

reactant: BC(O)=C=NC
product: C[NH+]=C=C1[BH2-]O1
barrier: 54.5 ± 0.4 kcal/mol

reactant: BC(O)=C=NC
product: BC#CN=C.O
barrier: 72.6 ± 0.4 kcal/mol

reactant: BC(O)=C=NC
product: B=C=C=NC.O
barrier: 89.7 ± 0.4 kcal/mol

reactant: CO[SiH2]/C(P)=C/F
product: CO[SiH2]P/C=C\F
barrier: 51.6 ± 2.1 kcal/mol

reactant: CO[SiH2]/C(P)=C/F
product: C#C[SiH2]OC.FP
barrier: 68.8 ± 0.5 kcal/mol

reactant: CO[SiH2]/C(P)=C/F
product: CO/[SiH]=C(/P)CF
barrier: 69.4 ± 0.5 kcal/mol

reactant: CO[SiH2]/C(P)=C/F
product: CO[SiH2]C=C=P.F
barrier: 70.3 ± 0.5 kcal/mol

reactant: CO[SiH2]/C(P)=C/F
product: C=O.F/C=C(/[SiH3])P
barrier: 78.9 ± 0.5 kcal/mol

reactant: CO[SiH2]/C(P)=C/F
product: C.O=[SiH]/C(P)=C/F
barrier: 92.1 ± 0.5 kcal/mol

reactant: CNC(C)(N=C=O)OC
product: C=C(NC)OC.N#CO
barrier: 31.0 ± 0.6 kcal/mol

reactant: CNC(C)(N=C=O)OC
product: CNC(=O)/N=C(\C)OC
barrier: 32.6 ± 0.6 kcal/mol

reactant: CNC(C)(N=C=O)OC
product: C=N.CO/C(C)=N\C=O
barrier: 52.1 ± 0.6 kcal/mol

reactant: CNC(C)(N=C=O)OC
product: C/N=C(\C)N=C=O.CO
barrier: 55.3 ± 0.6 kcal/mol

reactant: CNC(C)(N=C=O)OC
product: CNC1(C)N=C(O)CO1
barrier: 80.6 ± 0.6 kcal/mol

reactant: CC1=NOC(=O)CC1
product: C=C1CCC(=O)ON1
barrier: 67.3 ± 0.6 kcal/mol

reactant: CC1=NOC(=O)CC1
product: CC1=NOC(O)=CC1
barrier: 69.6 ± 0.6 kcal/mol

reactant: CC1=NOC(=O)CC1
product: C/N=C1\CCC(=O)O1
barrier: 71.3 ± 0.6 kcal/mol

reactant: CC1=NOC(=O)CC1
product: C/C(CC=C=O)=N/O
barrier: 75.3 ± 0.6 kcal/mol

reactant: CC1=NOC(=O)CC1
product: C=C(C)N=O.C=C=O
barrier: 83.5 ± 0.6 kcal/mol

reactant: CC1=NOC(=O)CC1
product: C/C(=C/CC=O)N=O
barrier: 87.0 ± 0.6 kcal/mol

reactant: CN=C=NOCNCO
product: C=O.CN=C=NOCN
barrier: 47.3 ± 0.6 kcal/mol

reactant: CN=C=NOCNCO
product: C/N=C\N=O.C=NCO
barrier: 58.0 ± 0.6 kcal/mol

reactant: CN=C=NOCNCO
product: C=NCON=C=NC.O
barrier: 63.5 ± 0.6 kcal/mol

reactant: C#COC(SNO)C1=NC1
product: O=C=CN1C/C1=C\SNO
barrier: 23.3 ± 0.7 kcal/mol

reactant: C#COC(SNO)C1=NC1
product: C#C[O-].ON/[S+]=C/C1=NC1
barrier: 35.6 ± 2.1 kcal/mol

reactant: C#COC(SNO)C1=NC1
product: C#COC(S)C1=NC1.N=O
barrier: 59.8 ± 2.1 kcal/mol

reactant: CN1O[C@H](ON)[C@@H]1F
product: C/N=C\F.NOC=O
barrier: 38.0 ± 2.1 kcal/mol

reactant: CN1O[C@H](ON)[C@@H]1F
product: C/N=C/F.NOC=O
barrier: 40.4 ± 2.1 kcal/mol

reactant: CN1O[C@H](ON)[C@@H]1F
product: CN(O)/C(F)=C/ON
barrier: 97.7 ± 0.6 kcal/mol

reactant: CCC(N)(CS)CCS
product: C=S.CCC(N)CCS
barrier: 73.5 ± 0.7 kcal/mol

reactant: CCC(N)(CS)CCS
product: CCCC(N)(S)CCS
barrier: 74.9 ± 0.6 kcal/mol

reactant: CCC(N)(CS)CCS
product: CCC(=N)CCS.[CH2-][SH2+]
barrier: 84.0 ± 0.6 kcal/mol

reactant: CCC(N)(CS)CCS
product: C=S.CCC(C)(N)CS
barrier: 87.7 ± 2.1 kcal/mol

reactant: CCC(N)(CS)CCS
product: CCC(=N)CCS.CS
barrier: 89.5 ± 2.1 kcal/mol